Computed reactions, easiest found (gas phase, electronic energies; products apart; closed-shell steps only; from a machine-learned potential)

Start: COC1(C)OCSN=C1C

| product | barrier (kcal/mol) | reaction energy (kcal/mol) |
|---|---|---|
| C=O.CO/C(C)=C(\C)N=S | 48 ± 1 | 43 ± 2 |
| C=O.CC1=C(C)OCSN1 | 59 ± 1 | 25 ± 1 |
| C=C(OC)/C(C)=N\SCO | 67 ± 1 | 17 ± 1 |


Start: CN1CCC1OC#N

| product | barrier (kcal/mol) | reaction energy (kcal/mol) |
|---|---|---|
| CN(C#N)CCC=O | 40 ± 1 | -20 ± 1 |
| C/N=C/OC#N.C=C | 67 ± 2 | 17 ± 1 |
| C=NC(CC)OC#N | 68 ± 2 | -9 ± 1 |


Start: ON1CNC[SiH2]C1

| product | barrier (kcal/mol) | reaction energy (kcal/mol) |
|---|---|---|
| C=NCNC[SiH2]O | 36 ± 1 | -51 ± 1 |
| C1=NCNC[SiH2]1.O | 57 ± 1 | -20 ± 1 |
| C1=NC[SiH2]CN1.O | 61 ± 1 | -30 ± 1 |
| C[SiH]1CNCN1O | 77 ± 2 | -20 ± 1 |
| C[SiH2]CNCN=O | 103 ± 1 | 13 ± 1 |


Start: CC1=C(N)CCP(N)O1

| product | barrier (kcal/mol) | reaction energy (kcal/mol) |
|---|---|---|
| C/C(O)=C(\N)CCP=N | 55 ± 1 | 37 ± 1 |
| CC(=O)C(N)C/C=P\N | 78 ± 1 | 23 ± 1 |
| C=C=C(N)CCP(N)O | 80 ± 1 | 28 ± 1 |